Computed reactions and their energies (electronic energies, gas phase; products apart; closed-shell steps only; machine-learned potential, ±0.6 kcal/mol)

CC[CH2:1][CH:2](C)[PH:3]CC>>CC/[CH:1]=[CH:2]/C.CC[PH2:3]
broken C1–H4, C2–P3; formed P3–H4
ΔE = 23.9 kcal/mol

CCCC(C)[PH:1][CH2:2][CH3:3]>>CCCC(C)[PH2:1].[CH2:2]=[CH2:3]
broken P1–C2, C3–H4; formed P1–H4
ΔE = 28.4 kcal/mol

CCC[CH:1]([CH3:2])[PH:3]CC>>CCC/[CH:1]=[P:3]/CC.[CH4:2]
broken C1–C2, P3–H4; formed C2–H4
ΔE = 18.4 kcal/mol

CC[CH2:1][CH:2](C)[PH:3]CC>>CC/[P:3]=[CH:2]\C.CC[CH3:1]
broken C1–C2, P3–H4; formed C1–H4
ΔE = 21.4 kcal/mol

CCCC(C)[PH:1][CH2:2][CH3:3]>>CCCC(C)[P:1]=[CH2:2].[CH4:3]
broken P1–H4, C2–C3; formed C3–H4
ΔE = 20.5 kcal/mol

CCPC(C)[CH2:3][CH2:2][CH3:1]>>CCPC(C)[CH3:3].[CH2:1]=[CH2:2]
broken C1–H4, C2–C3; formed C3–H4
ΔE = 24.9 kcal/mol